Loss of ammonia, calculated (gas phase, electronic energies; products apart; closed-shell steps only; ±0.6 kcal/mol)

(reaction energy; kcal/mol)
CC[C@H](C)O[C@](C)(N)CS | CCC(C)SCC(C)=O.N | +3.1
C=C(O)[C@H](C)[C@@H](N)O | C=C(O)C(C)C=O.N | +13.7
CS[C@H](Cl)N(C=O)[C@@](C)(N)O | CSC(Cl)N(C=O)C(C)=O.N | +6.7
C[C@H]1C[C@](C)(N)CB[C@@H]1F | CC1=C[C@H](C)[C@@H](F)BC1.N | +13.3
C/C=C1\CCC1(C)N | C=C1CC/C1=C\C.N | +17.6
CC1(N)CCCNC1 | C=C1CCCNC1.N | +17.9